Loss of methanol, calculated barrier and reaction energy (electronic energies, gas phase; products apart; closed-shell steps only; from a machine-learned potential)

barrier, reaction energy in kJ/mol
- COC(CP(C)C)OC → CO.CO/C=C/P(C)C: 256 ± 3, 70 ± 3
- C=C(C)C(C)(OC)OC → C=C(C)C(=C)OC.CO: 263 ± 2, 74 ± 2
- C=NCC(C)OC → C=CCN=C.CO: 286 ± 2, 82 ± 2
- C=CC(CO)(OC)OC → C=C=C(CO)OC.CO: 298 ± 2, 138 ± 2
- COC(CN)(OC)OC(C)=O → CO.CO/C(=C\N)OC(C)=O: 317 ± 3, 105 ± 3
- COCC(C)(OC)OC → CO.COC1(C)CCO1: 430 ± 2, 46 ± 2